Calculated reactions, lowest barriers found (electronic energies, gas phase; reactants and products apart; closed-shell steps only; from a machine-learned potential)

CP1ONC1O.[SiH3]C1(Cl)CS1
- CP(O)[C@@H](O)N[SiH2][C@]1(Cl)CS1: activation energy 24.3 ± 0.9 kcal/mol, ΔE -92.6 ± 0.8 kcal/mol
- CP1O[NH+](CC([SiH3])([S-])Cl)C1O: activation energy 36.2 ± 0.8 kcal/mol, ΔE -9.8 ± 0.8 kcal/mol

CC1CNS1.CSCON=S
- CC1CN(N=S)S1.CSCO: activation energy 16.3 ± 0.8 kcal/mol, ΔE -28.0 ± 0.8 kcal/mol
- CSCON1SSNCC1C: activation energy 34.1 ± 2.1 kcal/mol, ΔE -43.4 ± 0.8 kcal/mol

CC1CC12C=C2.COCN
- COC[NH2+][C@@H]1[CH-][C@]12C[C@@H]2C: activation energy 28.3 ± 0.7 kcal/mol, ΔE 24.7 ± 0.7 kcal/mol

COC(C)/C(C)=C(\Cl)C(C)=N
- CC#N.COC(C)/C(C)=C\Cl: activation energy 94.1 ± 0.8 kcal/mol, ΔE 5.4 ± 0.8 kcal/mol
- C.COC(C)/C(C)=C(\Cl)C#N: activation energy 101.6 ± 0.8 kcal/mol, ΔE 8.5 ± 0.8 kcal/mol

C#CCC1=CCCC(C)C1=O
- CC1CCC=C(C2C=C2)C1=O: activation energy 74.0 ± 0.4 kcal/mol, ΔE 20.8 ± 0.5 kcal/mol
- C=C=C.CC1CCC#CC1=O: activation energy 80.6 ± 0.5 kcal/mol, ΔE 75.4 ± 0.4 kcal/mol
- C[C@@H]1CCC=C2C=C=C[C@]21O: activation energy 80.7 ± 0.4 kcal/mol, ΔE 48.0 ± 2.0 kcal/mol
- C#CCC1=C(O)C(C)CC=C1: activation energy 87.1 ± 0.4 kcal/mol, ΔE 12.2 ± 0.4 kcal/mol

C[C@@H]1C(=O)CCO[C@@H]1O
- CC(C=O)C(=O)CCO: activation energy 46.4 ± 0.4 kcal/mol, ΔE 9.8 ± 0.4 kcal/mol
- C[C@@H]1C(O)=CCO[C@@H]1O: activation energy 71.5 ± 0.4 kcal/mol, ΔE 11.5 ± 0.4 kcal/mol
- C=CC(O)OCCC=O: activation energy 89.2 ± 0.5 kcal/mol, ΔE 29.2 ± 0.4 kcal/mol

CC1=C=C(Br)N(C)CO1
- C=O.CC#C/C(Br)=N/C: activation energy 22.3 ± 0.6 kcal/mol, ΔE -0.6 ± 0.6 kcal/mol
- C=[N+](C)C(Br)=C=C(C)[O-]: activation energy 23.3 ± 0.6 kcal/mol, ΔE 14.4 ± 0.6 kcal/mol
- CC=C=C(Br)N(C)C=O: activation energy 44.8 ± 0.6 kcal/mol, ΔE -31.5 ± 0.6 kcal/mol

BrOOC1=CC1.PN1C=CCC1
- PN1CC=CC1C1(OOBr)CC1: activation energy 22.0 ± 0.8 kcal/mol, ΔE -53.7 ± 0.8 kcal/mol